[1,4] hydrogen shift: 7 computed examples (gas phase, electronic energies; closed-shell steps only; machine-learned potential)

(reaction energy, barrier; kcal/mol)
- BCOCOC(C)C → [BH3-]CO/C=[O+]\C(C)C: 20.8 ± 0.6, 27.4 ± 0.6
- NB1CC(=O)CC=C1O → N=[B-]1CC(=O)CCC1=[OH+]: 56.0 ± 0.6, 101.9 ± 0.7
- CCO/C(C)=C(/O)F → C/C=[O+]/[C-](C)C(O)F: 41.0 ± 0.6, 56.3 ± 0.6
- CCCC=[N+]=[N-] → CC/C=C/N=N: 2.0 ± 0.4, 53.1 ± 0.4
- CC(F)=[N+]=[N-] → C=C(F)N=N: -3.2 ± 0.3, 48.9 ± 2.0
- [N-]=[N+]=CCB(O)O → N=N/C=C/B(O)O: 5.4 ± 0.5, 51.2 ± 0.5
- [N-]=[N+]=CCB(O)O → N=N/C=C\B(O)O: -0.5 ± 0.5, 52.2 ± 0.5